Calculated reactions, lowest barriers found (gas phase, electronic energies)

reaction, barrier, reaction energy (kJ/mol)
CP1NC1C#N -> C/P=[NH+]\[CH-]C#N | 141 ± 2 | 39 ± 2
CP1NC1C#N -> C=PC(N)C#N | 242 ± 2 | 34 ± 2
CP1NC1C#N -> CPC(=N)C#N | 250 ± 9 | 8 ± 2